Calculated reactions, lowest barriers found (gas phase, electronic energies; relative to separate molecules; products apart, ions in contact)

product, barrier, reaction energy (eV)

Reactions of Cl.OB(O)c1ccccn1
OB(O)C1=NC(Cl)C=CC1	1.92 ± 0.03	0.71 ± 0.03  (addition)
OB(O)C1(Cl)CC=CC=N1	2.09 ± 0.03	0.75 ± 0.03  (addition)
OB(O)[C@@H]1C=C[C@@H](Cl)C=N1	2.13 ± 0.03	0.83 ± 0.03  (addition)
OB(O)C1=CC(Cl)CC=N1	2.21 ± 0.03	0.60 ± 0.03  (addition)
OB(O)[C@@H]1N=CC=C[C@H]1Cl	2.28 ± 0.03	0.78 ± 0.03  (addition)
OB(O)C1=CCC(Cl)C=N1	2.50 ± 0.03	0.66 ± 0.03  (addition)

---

Reactions of O=C(O)c1ccccn1.O=[O+][O-]
O=C(O)C1=N[C@@H]2OOO[C@@H]2C=C1	0.76 ± 0.04	-0.83 ± 0.04  (cycloaddition)
O=C(O)[C@@]12N=CC=C[C@@H]1OOO2	0.80 ± 0.04	-0.71 ± 0.04  ([3+2] cycloaddition)
O=C(O)c1cccc(OOO)n1	1.47 ± 0.09	-2.11 ± 0.04  (addition)

---

Reactions of N/C(S)=C(/N)[OH+][BH2-]C(=O)S
NC(=S)[C@@]1(N)[OH+][BH2-][C@]1(O)S	1.49 ± 0.03	-0.25 ± 0.03
N/C([OH+][BH2-]C(=O)S)=C(/[NH3+])[S-]	1.58 ± 0.03	0.66 ± 0.03  ([1,3] hydrogen shift)

---

Reactions of C=Cc1ccccn1.C=P
C=CC1=N[C@@H]2C=C[C@H]1PC2	0.60 ± 0.03	-0.67 ± 0.03  ([4+2] cycloaddition)
C=CC1=N[C@@H]2C=C[C@H]1CP2	0.67 ± 0.03	-0.60 ± 0.03  ([4+2] cycloaddition)
C=C[C@@]12C=C[C@@H](C=N1)PC2	0.70 ± 0.03	-0.44 ± 0.03  ([4+2] cycloaddition)
C1=CC2PCCC=C2N=C1	0.73 ± 0.03	-0.74 ± 0.03  ([4+2] cycloaddition)
C=PCCc1ccccn1	0.97 ± 0.03	-1.13 ± 0.03  (addition)
C=CC1=CC2C=CN1PC2	1.14 ± 0.03	-0.13 ± 0.03  ([4+2] cycloaddition)
C=PC(C)c1ccccn1	1.45 ± 0.03	-1.13 ± 0.03  (addition)

---

Reactions of C[C@@H]1NO[C@H]1C.O=C(Br)CNO
CC1O[NH+](C(=O)CNO)C1C.[Br-]	-0.07 ± 0.04	-0.48 ± 0.04  (substitution at carbon)

---

Reactions of CN=C=NC#CC(C)Br
Br.C=CC#CN=C=NC	2.00 ± 0.03	0.81 ± 0.03  (loss of hydrogen bromide)
CC(Br)C=C=NC1=NC1	3.11 ± 0.03	0.58 ± 0.03
C/N=C\N=C=C=C(C)Br	3.36 ± 0.03	0.16 ± 0.03  ([1,5] hydrogen shift)

---

Reactions of C#Cc1ccccn1.C=C/C=C/OC
COC1C=CCC(c2ccccn2)=C1	1.00 ± 0.04	-2.51 ± 0.04  ([4+2] cycloaddition)
C=C[C@@H]1C=C=C2N=CC=C[C@H]2[C@H]1OC	1.58 ± 0.04	0.71 ± 0.04  ([4+2] cycloaddition)

---

Reactions of C=P.c1ccc(C2CO2)nc1
C1=C[C@H]2CP[C@@H]1C([C@H]1CO1)=N2	0.59 ± 0.03	-0.64 ± 0.03  ([4+2] cycloaddition)
C1=C[C@@]2([C@@H]3CO3)CP[C@@H]1C=N2	0.67 ± 0.04	-0.54 ± 0.03  ([4+2] cycloaddition)
C1=C[C@@]2([C@H]3CO3)N=C[C@@H]1CP2	0.74 ± 0.04	-0.40 ± 0.04  ([4+2] cycloaddition)
C1=CN2CP[C@@H]1C=C2[C@@H]1CO1	1.25 ± 0.04	0.32 ± 0.03  ([4+2] cycloaddition)
C=P[C@@H]1C=C[C@@H]([C@@H]2CO2)N=C1	1.84 ± 0.04	0.34 ± 0.03  (addition)

---

Reactions of C=C=C1O[C@@](C)(O)O[C@@H]1C
C=CC(=O)C(C)OC(C)=O	1.61 ± 0.02	-1.36 ± 0.02
C=C=C(OC(C)=O)C(C)O	1.79 ± 0.02	-0.14 ± 0.02
C=C=C(O)C(C)OC(C)=O	2.00 ± 0.02	-0.35 ± 0.02
C=CC(=O)C(C)OC(=C)O	2.37 ± 0.02	-0.19 ± 0.02
C=C=C(O)C(C)OC(=C)O	2.57 ± 0.02	0.91 ± 0.02
C=C=C1OC(=C)OC1C.O	2.79 ± 0.02	1.04 ± 0.02  (loss of water)

---

Reactions of C1=CC2C=C2O1.CNC#CF
CN=C=C(F)[C@@H]1[C@H]2C=CO[C@H]21	0.10 ± 0.03	-4.43 ± 0.03  (addition)

---

Reactions of C=COC.O=C(O)Cc1ccccn1
CO[C@@H]1C[C@@]2(CC(=O)O)C=C[C@@H]1C=N2	1.57 ± 0.04	-0.08 ± 0.04  ([4+2] cycloaddition)
CO/C=C\C1C=CCN=C1CC(=O)O	2.56 ± 0.04	0.46 ± 0.04  (addition)

---

Reactions of C=CC=C.O=C(O)c1ccccn1
C=C[C@@H]1C[C@@H]2C=C[C@H]1N=C2C(=O)O	1.41 ± 0.04	0.05 ± 0.04  ([4+2] cycloaddition)
C=C[C@@H]1COC(O)=C2N=CC=C[C@H]21	2.32 ± 0.04	0.81 ± 0.04  ([4+2] cycloaddition)
C=C=CCC1C=CC=C(C(=O)O)N1	2.78 ± 0.04	0.94 ± 0.04  (addition)